Computed barriers and reaction energies (gas phase, electronic energies; relative to the pair in contact; products in contact)

reactant: Cc1ccc(-c2cc[cH:1]o2)cc1.[NH2+]=[CH2:2]
product: Cc1ccc(C2=[O+][CH:1]([CH2:2]N)C=C2)cc1
bonds: formed C1-C2
barrier: 24 ± 4 kJ/mol
reaction energy: -56 ± 4 kJ/mol

reactant: [Cl-:2].c1coc([SH:1])c1
product: [ClH:2].c1coc([S-:1])c1
bonds: broken S1-H3; formed H3-Cl2
barrier: 42 ± 2 kJ/mol
reaction energy: 40 ± 2 kJ/mol

reactant: Sc1cc[cH:2][o:1]1.[Cl-:3]
product: S/C(=C/C=[CH:2]/[Cl:3])[O-:1]
bonds: broken O1-C2; formed C2-Cl3
barrier: 197 ± 2 kJ/mol
reaction energy: 75 ± 2 kJ/mol

reactant: [Cl-:3].c1co[c:1]([SH:2])c1
product: [SH-:2].c1co[c:1]([Cl:3])c1
bonds: broken C1-S2; formed C1-Cl3
barrier: 227 ± 2 kJ/mol
reaction energy: 127 ± 2 kJ/mol

reactant: S[c:1]1ccc[o:2]1.[Cl-:3]
product: S/[C:1](=C\C=C/[O-:2])[Cl:3]
bonds: broken C1-O2; formed C1-Cl3
barrier: 253 ± 2 kJ/mol
reaction energy: 115 ± 2 kJ/mol

reactant: C=C[O-:2].N[CH2:1]C=O
product: C=C[OH:2].N/[CH:1]=C\[O-]
bonds: broken C1-H3; formed H3-O2
barrier: 42 ± 2 kJ/mol
reaction energy: 30 ± 2 kJ/mol

reactant: C=C[O-:2].N[CH2:1]C=O
product: C=C[OH:2].N/[CH:1]=C/[O-]
bonds: broken C1-H3; formed H3-O2
barrier: 56 ± 2 kJ/mol
reaction energy: 50 ± 2 kJ/mol

reactant: N[CH2:1]C=O.[O-]C=[CH2:2]
product: N/[CH:1]=C\[O-].O=C[CH3:2]
bonds: broken C1-H3; formed H3-C2
barrier: 74 ± 2 kJ/mol
reaction energy: 2 ± 2 kJ/mol

reactant: N[CH2:1]C=O.[O-]C=[CH2:2]
product: N/[CH:1]=C/[O-].O=C[CH3:2]
bonds: broken C1-H3; formed H3-C2
barrier: 82 ± 2 kJ/mol
reaction energy: 22 ± 2 kJ/mol

reactant: C=C[O-:4].O=[CH:1][CH2:2][NH2:3]
product: C=C[O:4][CH2:2][CH:1]([O-])[NH2:3]
bonds: broken C2-N3; formed C1-N3, C2-O4
barrier: 209 ± 2 kJ/mol
reaction energy: 56 ± 2 kJ/mol

reactant: Nc1c[cH:1]c(-c2ccco2)c[cH:2]1.[CH2:3]=[NH2+:4]
product: NC1=C[C@@H:1]2C(c3ccco3)=C[C@H:2]1[NH2+:4][CH2:3]2
bonds: formed C1-C3, C2-N4
barrier: 78 ± 4 kJ/mol
reaction energy: 29 ± 4 kJ/mol